Calculated reactions, lowest barriers found (electronic energies, gas phase; reactants and products apart)

Reactions of C#C/C(O)=N\C(C)=C\OC
- COC1C=C=C(O)N=C1C: barrier 1.29 ± 0.03 eV, ΔE = 0.46 ± 0.03 eV
- C#CC(=O)N/C(C)=C/OC: barrier 1.45 ± 0.03 eV, ΔE = -0.52 ± 0.03 eV
- C=C1N=C(O)C(=C)C1OC: barrier 2.39 ± 0.09 eV, ΔE = -1.54 ± 0.03 eV
- C#C.CO/C=C(\C)N=C=O: barrier 2.96 ± 0.03 eV, ΔE = 0.16 ± 0.03 eV
- CC=C=C(O)N=C=COC: barrier 3.57 ± 0.03 eV, ΔE = 0.98 ± 0.03 eV

---

Reactions of C[C@@H](N)N=C=C[C@H]1SC1=N
- CC(N)/N=C1/C=CC(=S)N1: barrier 0.61 ± 0.03 eV, ΔE = -2.16 ± 0.03 eV
- CC=N.N#CCC1SC1=N: barrier 1.13 ± 0.03 eV, ΔE = -0.22 ± 0.03 eV
- C[C@@H](N)N=C=C[C@@H](S)C#N: barrier 1.22 ± 0.03 eV, ΔE = -0.58 ± 0.03 eV
- CC(N)N=C=CC=S.[C-]#[NH+]: barrier 2.11 ± 0.03 eV, ΔE = 0.69 ± 0.03 eV
- CC(N)N=C=CC(S)=C=N: barrier 2.44 ± 0.03 eV, ΔE = 0.22 ± 0.03 eV

---

Reactions of CSC(=N)N=O.NCCC=C=O
- CSC1=NOC(CCN)C(=O)N1: barrier 0.92 ± 0.09 eV, ΔE = -2.74 ± 0.04 eV
- CS/C(N)=N/OC(N)CC=C=O: barrier 1.10 ± 0.04 eV, ΔE = -1.79 ± 0.04 eV